Loss of acetone, calculated barrier and reaction energy (gas phase, no zero-point energy; products apart; closed-shell steps only)

barrier, reaction energy in eV
CC(=O)CC(=N)OCc1ccc(C)cc1 | CC(C)=O.Cc1ccc(COC#N)cc1 | 4.50 ± 0.05 | +1.09 ± 0.05
CC(C)OC(N=S)ON | CC(C)=O.NO/C=N/S | 1.00 ± 0.09 | -0.68 ± 0.09
CC(=O)CC(=N)OCS | CC(C)=O.N#COCS | 4.75 ± 0.03 | +1.12 ± 0.03
C=C(C)O/C(O)=C\N | CC(C)=O.NC=C=O | 1.36 ± 0.02 | +0.21 ± 0.02